Calculated barriers (gas phase, electronic energies; relative to separate molecules; closed-shell steps only; from a machine-learned potential)

reactant: NC/C(=C/CO)N=O
product: NCC(/C=C/O)=N/O
barrier: 23.2 ± 0.6 kcal/mol

reactant: NC/C(=C/CO)N=O
product: NC/C(=N/O)C1CO1
barrier: 31.6 ± 0.6 kcal/mol

reactant: NC/C(=C/CO)N=O
product: C=N.OCC=C=NO
barrier: 51.1 ± 0.6 kcal/mol

reactant: NC/C(=C/CO)N=O
product: [NH2+]=C/C(=C/CO)N[O-]
barrier: 52.0 ± 0.6 kcal/mol

reactant: NC/C(=C/CO)N=O
product: NCC(/C=C/O)=N\O
barrier: 54.7 ± 0.6 kcal/mol

reactant: NC/C(=C/CO)N=O
product: NC[C@@H](N=O)[C@@H]1CO1
barrier: 68.0 ± 0.6 kcal/mol

reactant: NC/C(=C/CO)N=O
product: NC/C=C/CON=O
barrier: 72.8 ± 0.6 kcal/mol

reactant: NC/C(=C/CO)N=O
product: C=C=C(CN)N=O.O
barrier: 75.1 ± 0.6 kcal/mol

reactant: C=C(C)C(C)(CC)CCNO
product: C=C(C)C(C)(CC)CNCO
barrier: 85.9 ± 0.8 kcal/mol

reactant: C=C(C)C(C)(CC)CCNO
product: CC[C@@]1(C)CCN(O)C[C@@H]1C
barrier: 89.1 ± 0.8 kcal/mol

reactant: CB1C=C(O)C1.CC(Br)SC=N
product: CB1C[C@@]1(O)C[C@@](C)(Br)SC=N
barrier: 68.6 ± 0.9 kcal/mol

reactant: CB1C=C(O)C1.CC(Br)SC=N
product: CB1CC(O)(C(C)(Br)SC=N)C1
barrier: 69.4 ± 0.8 kcal/mol

reactant: C[C@@H](CN)C[C@@H](C)N
product: C/C=C/C(C)CN.N
barrier: 74.2 ± 0.6 kcal/mol

reactant: C[C@@H](CN)C[C@@H](C)N
product: C.CC(CN)CC=N
barrier: 86.5 ± 2.1 kcal/mol

reactant: C[C@@H](CN)C[C@@H](C)N
product: C=N.CCCC(C)N
barrier: 104.3 ± 0.6 kcal/mol

reactant: C[C@@H](CN)C[C@@H](C)N
product: C=CN.CC(C)CN
barrier: 108.7 ± 0.6 kcal/mol

reactant: NSC1=C(O)OC2N=C12
product: NS/C(C(=O)O)=C1C=N/1
barrier: 8.1 ± 0.6 kcal/mol

reactant: NSC1=C(O)OC2N=C12
product: N.O=C1OC2N=C2C1=S
barrier: 12.7 ± 0.6 kcal/mol

reactant: NSC1=C(O)OC2N=C12
product: N[SH+]C1=C([O-])OC2N=C12
barrier: 23.0 ± 0.6 kcal/mol

reactant: CC[C@@H]1OCC(=S)[C@H]1C
product: CC[C@@H]1O[C@@H]2S[C@@H]2[C@H]1C
barrier: 44.1 ± 0.6 kcal/mol

reactant: CC[C@@H]1OCC(=S)[C@H]1C
product: CCC1OCC(S)=C1C
barrier: 49.9 ± 0.6 kcal/mol

reactant: CC[C@@H]1OCC(=S)[C@H]1C
product: CCC1=[O+]C[C@H]([S-])[C@H]1C
barrier: 60.7 ± 0.6 kcal/mol

reactant: CC[C@@H]1OCC(=S)[C@H]1C
product: C=CC(CC)OCC=S
barrier: 68.4 ± 2.1 kcal/mol

reactant: CC[C@@H]1OCC(=S)[C@H]1C
product: C/C=C/C(C)C(=S)CO
barrier: 71.0 ± 0.6 kcal/mol

reactant: CC[C@@H]1OCC(=S)[C@H]1C
product: C=C(S)C(C)C(=O)CC
barrier: 74.7 ± 0.6 kcal/mol

reactant: C1C[C@@H]2OC[C@H]12.CC#CC(=N)N
product: CC(=C=C(N)N)[C@@]12CC[C@@H]1OC2
barrier: 58.3 ± 0.9 kcal/mol

reactant: C1C[C@@H]2OC[C@H]12.CC#CC(=N)N
product: CC(=C=C(N)N)[C@H]1C[C@@H]2OC[C@@H]21
barrier: 59.9 ± 0.8 kcal/mol

reactant: C1C[C@@H]2OC[C@H]12.CC#CC(=N)N
product: CC(=C=C(N)N)[C@@H]1C[C@@H]2OC[C@@H]21
barrier: 61.6 ± 0.9 kcal/mol

reactant: C1C[C@@H]2OC[C@H]12.CC#CC(=N)N
product: CC=C=C(N)N[C@]12CC[C@H]1CO2
barrier: 64.2 ± 2.2 kcal/mol

reactant: C1C[C@@H]2OC[C@H]12.CC#CC(=N)N
product: CC(=C=C(N)N)[C@@H]1C[C@H]2CO[C@H]21
barrier: 72.8 ± 0.9 kcal/mol

reactant: C[BH-](C)/[NH+]=C/C(F)(F)F
product: CB(C)NCC(F)(F)F
barrier: 23.6 ± 0.6 kcal/mol

reactant: C[BH-](C)/[NH+]=C/C(F)(F)F
product: C[B-]1(C)[NH2+]C1C(F)(F)F
barrier: 36.7 ± 0.7 kcal/mol

reactant: C[BH-](C)/[NH+]=C/C(F)(F)F
product: CBNC(C)C(F)(F)F
barrier: 36.7 ± 0.6 kcal/mol

reactant: C[BH-](C)/[NH+]=C/C(F)(F)F
product: C.CB/N=C\C(F)(F)F
barrier: 45.7 ± 0.6 kcal/mol

reactant: C[BH-](C)/[NH+]=C/C(F)(F)F
product: C[BH-]1C(C(F)(F)F)[NH+]1C
barrier: 51.0 ± 0.7 kcal/mol

reactant: C[BH-](C)/[NH+]=C/C(F)(F)F
product: CCBNCC(F)(F)F
barrier: 61.8 ± 0.6 kcal/mol

reactant: C[BH-](C)/[NH+]=C/C(F)(F)F
product: C=[B-](C)/[NH+]=C/C(F)(F)F.[H][H]
barrier: 79.1 ± 2.1 kcal/mol

reactant: B/C(CC)=C(\Cl)SC
product: CCC([BH2-]Cl)=C=[S+]C
barrier: 14.7 ± 0.6 kcal/mol

reactant: B/C(CC)=C(\Cl)SC
product: B/C(=C/C)C(=S)Cl.C
barrier: 69.9 ± 0.6 kcal/mol

reactant: B/C(CC)=C(\Cl)SC
product: BCC/C=C(/Cl)SC
barrier: 71.5 ± 0.6 kcal/mol

reactant: B/C(CC)=C(\Cl)SC
product: BC(=C=S)CC.CCl
barrier: 77.5 ± 2.1 kcal/mol

reactant: CCCSC(=O)[SiH](Cl)C(=O)O
product: CCCSC(=O)[SiH](O)Cl.[C-]#[O+]
barrier: 28.3 ± 0.8 kcal/mol

reactant: CCCSC(=O)[SiH](Cl)C(=O)O
product: CCCS[SiH](Cl)C(=O)O.[C-]#[O+]
barrier: 31.7 ± 0.8 kcal/mol

reactant: CCCSC(=O)[SiH](Cl)C(=O)O
product: CCCS/C(O)=[SiH]/Cl.O=C=O
barrier: 39.1 ± 0.8 kcal/mol

reactant: CCCSC(=O)[SiH](Cl)C(=O)O
product: CCCSC(=O)[Si](Cl)=C(O)O
barrier: 57.7 ± 0.8 kcal/mol

reactant: CCCSC(=O)[SiH](Cl)C(=O)O
product: CCCSC1=[Si](Cl)O1.O=CO
barrier: 64.6 ± 0.8 kcal/mol

reactant: CCCSC(=O)[SiH](Cl)C(=O)O
product: CCCSC(=O)[Si](Cl)=C=O.O
barrier: 67.9 ± 0.8 kcal/mol

reactant: C=N[C@@]12C=NC(=CS1)[C@H]2N
product: C=NC1=CN=C(C=S)C1N
barrier: 1.8 ± 2.1 kcal/mol

reactant: C=N[C@@]12C=NC(=CS1)[C@H]2N
product: C=N[C@]1([S-])C=NC2=C[NH2+][C@H]21
barrier: 22.6 ± 2.1 kcal/mol

reactant: C=C(O[SiH3])C1CNC1
product: C=NC/C=C(\C)O[SiH3]
barrier: 51.4 ± 2.1 kcal/mol

reactant: C=C(O[SiH3])C1CNC1
product: [SiH3]OC1=CCNCC1
barrier: 58.4 ± 2.1 kcal/mol

reactant: C=C(O[SiH3])C1CNC1
product: C=C(O[SiH3])C(C)C=N
barrier: 73.9 ± 2.1 kcal/mol

reactant: C=C(O[SiH3])C1CNC1
product: C#CC1CNC1.O[SiH3]
barrier: 82.7 ± 0.6 kcal/mol

reactant: C=C(O[SiH3])C1CNC1
product: C=C=C1CNC1.O[SiH3]
barrier: 85.3 ± 0.6 kcal/mol

reactant: C=C(O[SiH3])C1CNC1
product: C=C1CNCC1O[SiH3]
barrier: 101.4 ± 0.6 kcal/mol